Calculated reaction path (electronic energies, gas phase; from a machine-learned potential, ±0.6 kcal/mol)

BC/C(N)=C(\C)[SiH2]O → [BH3-]CC(=[NH2+])C(=C)[SiH2]O ([1,5] hydrogen shift)

Start (Å)
B -2.305 0.552 1.038
C -0.956 -0.009 1.602
C -0.049 -0.603 0.559
N 0.368 -1.903 0.818
C 0.361 0.148 -0.492
C -0.115 1.587 -0.570
Si 1.482 -0.430 -1.825
O 2.976 0.262 -1.767
H -2.860 1.460 1.572
H -2.826 0.008 0.115
H -0.420 0.742 2.185
H -1.254 -0.781 2.325
H -0.282 -2.459 1.345
H 0.766 -2.402 0.040
H -1.210 1.668 -0.542
H 0.279 2.203 0.243
H 0.187 2.061 -1.504
H 0.968 -0.035 -3.147
H 1.604 -1.909 -1.776
H 3.435 0.222 -0.928

Saddle point (Å), 32.3 kcal/mol above the start
B -2.114 0.604 0.572
C -0.893 0.125 1.636
C 0.093 -0.497 0.769
N 0.328 -1.803 0.876
C 0.624 0.260 -0.321
C 0.255 1.594 -0.309
Si 1.309 -0.446 -1.885
O 2.863 0.007 -2.161
H -3.093 0.993 1.152
H -2.311 -0.233 -0.286
H -0.516 1.014 2.138
H -1.277 -0.577 2.377
H -0.170 -2.334 1.568
H 0.790 -2.306 0.138
H -1.508 1.527 -0.089
H 0.148 2.153 0.608
H 0.370 2.199 -1.203
H 0.565 0.049 -3.050
H 1.214 -1.925 -1.812
H 3.474 -0.022 -1.426

Product (Å), 17.8 kcal/mol from the start
B -2.183 0.066 0.031
C -1.149 0.293 1.527
C -0.064 -0.313 0.912
N 0.247 -1.603 1.114
C 0.784 0.412 -0.061
C 1.446 1.504 0.346
Si 0.922 -0.181 -1.835
O 2.242 0.498 -2.536
H -3.269 0.135 0.549
H -1.960 -1.020 -0.456
H -1.130 1.369 1.610
H -1.618 -0.242 2.343
H -0.394 -2.167 1.644
H 0.793 -2.084 0.421
H -1.907 0.981 -0.699
H 1.376 1.868 1.363
H 2.083 2.052 -0.336
H -0.220 0.222 -2.651
H 1.044 -1.658 -1.786
H 3.106 0.252 -2.210

Bond lengths, start to saddle to product (Å; atoms in order): C6–H15 1.10, 1.78, 3.55; B1–H15 2.22, 1.29, 1.20


CCCBOCOC → BOCOC.C=CC (loss of propene)

Start (Å)
C 0.202 3.090 -1.967
C 0.348 2.189 -0.749
C -0.504 0.912 -0.858
B -0.316 0.037 0.425
O 0.671 -0.887 0.433
C 0.953 -1.669 1.581
O 0.809 -3.015 1.314
C -0.538 -3.397 1.102
H 0.482 2.555 -2.874
H -0.830 3.421 -2.083
H 0.835 3.975 -1.889
H 0.067 2.744 0.149
H 1.397 1.910 -0.624
H -1.549 1.201 -0.991
H -0.195 0.361 -1.749
H -0.967 0.185 1.422
H 1.997 -1.514 1.838
H 0.294 -1.350 2.397
H -1.159 -3.124 1.959
H -0.540 -4.475 0.981
H -0.943 -2.933 0.202

Saddle point (Å), 43.5 kcal/mol above the start
C -0.211 2.981 -1.228
C 0.254 1.561 -1.336
C -0.596 0.552 -1.783
B -0.358 0.340 -0.063
O 0.439 -0.831 0.092
C 0.962 -1.046 1.371
O 1.243 -2.391 1.563
C 0.071 -3.183 1.558
H -0.132 3.449 -2.210
H -1.256 3.012 -0.924
H 0.381 3.553 -0.519
H 0.191 1.360 0.400
H 1.320 1.382 -1.364
H -1.616 0.799 -2.030
H -0.182 -0.352 -2.202
H -1.474 0.434 0.373
H 1.911 -0.518 1.496
H 0.243 -0.698 2.129
H -0.633 -2.832 2.319
H 0.374 -4.199 1.790
H -0.417 -3.156 0.585

Product (Å), 28.5 kcal/mol from the start
C 0.365 2.417 -1.671
C 0.265 0.934 -1.524
C -0.746 0.199 -1.992
B -1.525 0.508 0.902
O -0.953 -0.611 1.396
C 0.359 -0.567 1.924
O 1.258 -1.191 1.077
C 1.065 -2.594 1.017
H 1.260 2.692 -2.232
H -0.504 2.821 -2.188
H 0.439 2.897 -0.695
H -0.973 1.562 1.024
H 1.067 0.434 -0.992
H -1.571 0.653 -2.524
H -0.771 -0.872 -1.854
H -2.614 0.402 0.437
H 0.685 0.467 2.030
H 0.325 -1.071 2.893
H 1.139 -3.032 2.015
H 1.854 -2.995 0.388
H 0.093 -2.839 0.590

Bond lengths, start to saddle to product (Å; atoms in order): C2–H12 1.09, 1.75, 2.90; C3–B4 1.56, 1.75, 3.01; B4–H12 2.75, 1.25, 1.20


CCP(C)CS[SiH2]C → CCP(C)C=S.C[SiH3]

Start (Å)
C 0.952 1.777 -0.509
C -0.479 2.224 -0.238
P -1.443 1.336 1.063
C -0.347 1.559 2.525
C -0.997 -0.418 0.684
S -1.715 -0.884 -0.929
Si -0.644 -2.692 -1.246
C 1.171 -2.401 -1.546
H 1.561 1.789 0.394
H 0.974 0.769 -0.925
H 1.427 2.438 -1.233
H -0.505 3.276 0.058
H -1.072 2.153 -1.151
H -0.320 2.616 2.787
H 0.671 1.209 2.357
H -0.768 1.018 3.372
H 0.087 -0.548 0.672
H -1.419 -1.056 1.460
H -0.815 -3.567 -0.067
H -1.274 -3.314 -2.426
H 1.642 -1.907 -0.696
H 1.317 -1.779 -2.427
H 1.685 -3.350 -1.705

Saddle point (Å), 70.6 kcal/mol above the start
C 0.984 1.695 -0.553
C -0.419 2.234 -0.314
P -1.548 1.268 0.762
C -0.498 0.929 2.237
C -1.528 -0.403 -0.047
S -1.735 -0.486 -1.773
Si -0.062 -2.252 -0.138
C 1.291 -2.021 -1.364
H 1.562 1.625 0.368
H 0.938 0.713 -1.022
H 1.527 2.351 -1.232
H -0.387 3.234 0.128
H -0.952 2.323 -1.261
H -0.353 1.854 2.793
H 0.481 0.518 1.983
H -1.015 0.226 2.890
H -0.383 -0.735 0.383
H -2.173 -1.060 0.548
H 0.495 -2.693 1.167
H -1.225 -3.075 -0.454
H 2.165 -1.583 -0.887
H 0.960 -1.407 -2.199
H 1.567 -3.007 -1.744

Product (Å), 40.0 kcal/mol from the start
C 0.813 1.908 -0.411
C -0.604 2.468 -0.430
P -1.857 1.564 0.562
C -0.996 1.124 2.123
C -1.932 -0.036 -0.248
S -1.763 -0.334 -1.838
Si 0.721 -2.692 0.201
C 1.539 -2.289 -1.422
H 1.254 1.974 0.583
H 0.829 0.866 -0.724
H 1.451 2.472 -1.092
H -0.620 3.502 -0.082
H -1.004 2.470 -1.445
H -0.849 2.031 2.707
H -0.038 0.635 1.962
H -1.641 0.459 2.696
H 0.556 -1.468 1.017
H -2.232 -0.852 0.412
H 1.548 -3.640 0.977
H -0.614 -3.290 0.001
H 2.521 -1.843 -1.260
H 0.934 -1.589 -1.996
H 1.672 -3.191 -2.020

Changing bonds at start, saddle and product (Å; atoms numbered as listed): C5–H17 1.09, 1.27, 3.14; S6–Si7 2.12, 2.93, 3.99; Si7–H17 2.97, 1.64, 1.48